Lowest calculated barriers found (gas phase, electronic energies; reactants and products apart; closed-shell steps only)

reactant: C=CCCCl.C=[N+](C)[O-]
product: CN1CCC(CCCl)O1
barrier: 0.46 ± 0.03 eV
reaction energy: -1.42 ± 0.03 eV

reactant: C=CCCCl.C=[N+](C)[O-]
product: C=CC=C.CN(O)CCl
barrier: 1.69 ± 0.03 eV
reaction energy: -0.10 ± 0.03 eV

reactant: C=CCCCl.C=[N+](C)[O-]
product: C=CCC(Cl)CN(C)O
barrier: 1.87 ± 0.03 eV
reaction energy: -0.95 ± 0.03 eV

reactant: C=CCCCl.C=[N+](C)[O-]
product: C=NC.ClCCC1CO1
barrier: 2.10 ± 0.03 eV
reaction energy: -0.84 ± 0.03 eV


reactant: Cc1ccc(CCl)cc1
product: C=C1C=CC(C)(Cl)C=C1
barrier: 2.79 ± 0.03 eV
reaction energy: +1.08 ± 0.03 eV

reactant: Cc1ccc(CCl)cc1
product: CC1C=CC(=CCl)C=C1
barrier: 4.22 ± 0.03 eV
reaction energy: +1.18 ± 0.03 eV

reactant: Cc1ccc(CCl)cc1
product: C=C1C=CC(CCl)C=C1
barrier: 4.29 ± 0.03 eV
reaction energy: +1.22 ± 0.03 eV


reactant: C=P.CCl
product: CPCCl
barrier: 2.10 ± 0.09 eV
reaction energy: -1.25 ± 0.01 eV

reactant: C=P.CCl
product: PCCCl
barrier: 2.67 ± 0.09 eV
reaction energy: -1.13 ± 0.01 eV

reactant: C=P.CCl
product: C=[PH](C)Cl
barrier: 2.72 ± 0.01 eV
reaction energy: -0.93 ± 0.01 eV

reactant: C=P.CCl
product: C.C=PCl
barrier: 3.12 ± 0.01 eV
reaction energy: -1.15 ± 0.01 eV


reactant: C=CO.Fc1ccc(CCl)cc1
product: O[C@H]1C[C@@]2(CCl)C=C[C@]1(F)C=C2
barrier: 1.59 ± 0.04 eV
reaction energy: 0.00 ± 0.04 eV

reactant: C=CO.Fc1ccc(CCl)cc1
product: O[C@H]1C[C@@H]2C=C(F)[C@H]1C=C2CCl
barrier: 1.67 ± 0.04 eV
reaction energy: +0.12 ± 0.04 eV

reactant: C=CO.Fc1ccc(CCl)cc1
product: O=CCC1CC(CCl)=CC=C1F
barrier: 1.90 ± 0.04 eV
reaction energy: -0.01 ± 0.04 eV

reactant: C=CO.Fc1ccc(CCl)cc1
product: O=CCC1CC(F)=CC=C1CCl
barrier: 1.92 ± 0.04 eV
reaction energy: +0.02 ± 0.04 eV

reactant: C=CO.Fc1ccc(CCl)cc1
product: O=CC[C@H]1C=C(F)C=C[C@@H]1CCl
barrier: 1.99 ± 0.04 eV
reaction energy: +0.17 ± 0.04 eV

reactant: C=CO.Fc1ccc(CCl)cc1
product: O=CCC1(CCl)C=CC(F)=CC1
barrier: 2.06 ± 0.04 eV
reaction energy: +0.06 ± 0.04 eV

reactant: C=CO.Fc1ccc(CCl)cc1
product: O=CC[C@H]1C=C(CCl)C=C[C@@H]1F
barrier: 2.26 ± 0.04 eV
reaction energy: +0.03 ± 0.04 eV